Isomers, calculated energies in kJ/mol (gas phase, electronic energies; best shapes found; machine-learned potential, ±2 kJ/mol)

isomer,energy
C[C@@H]1C=CP[C@@]1(C)OC=O,0
CC1=CC=PC1(C)OCO,64
CC1=CC(OCO)P=C1C,66
CC1=C[C@H]2OCO[C@]1(C)P2,84
C[C@H]1[C@H]2[C@H]3OCO[C@]1(C)P23,100

isomer,energy
CCNC1COCS1,0
C=C(NCC)SCO,24
CC/N=C/SCOC,54
CC/N=C/COCS,59
CCN/C=C/OCS,85
[CH]SC(CO)NCC,245